Retro-[4+2] cycloaddition, calculated (electronic energies, gas phase; products apart; closed-shell steps only)

(reaction energy, barrier; kJ/mol)
- CC1N=COCS1 → C/C=N\C=O.C=S: +128 ± 2, 168 ± 2
- C=C=NC1=COC=CO1 → C#C.C=C=NC(=O)C=O: +95 ± 3, 278 ± 3
- C=C1OC(C)=NC(C)O1 → C/C=N/C(C)=O.C=C=O: +70 ± 3, 136 ± 3
- CC1N=COCS1 → C/C=N/C=O.C=S: +122 ± 2, 154 ± 2
- C=CC1=C=CCCC1 → C#CC(=C)C=C.C=C: +86 ± 1, 210 ± 2
- F[C@@]1(SP)C[C@@H]2CCOC1=N2 → C=C.O=C1N=CCC1(F)SP: -137 ± 3, 74 ± 3
- CCC1CCC=C(O)N1C → C=C/C(O)=N/C.C=CCC: +127 ± 3, 238 ± 3
- Oc1co[nH]os1 → N=O.O=CC(O)=S: -115 ± 9, 30 ± 2
- CC1CC=C(O)OC1(C)C → C=CC(=O)O.CC=C(C)C: +63 ± 2, 173 ± 2
- N/C=C1\CN=C(N)SC1C=S → C=NC(N)=S.NC=C=CC=S: +189 ± 3, 239 ± 3